Computed reactions and their energies (electronic energies, gas phase; reactants and products apart; from a machine-learned potential, ±0.03 eV)

C=NC(F)[C:4]#[CH:3].CO/[C:2](Cl)=N/[CH3:1] → C=N[C@H](F)[C:4]([C@@:2](Cl)(N=[CH2:1])OC)=[CH2:3] (addition): broken C1–H5; formed C2–C4, H5–C3; reaction energy -1.28 eV

C=NC(F)[C:4]#[CH:3].CO/[C:2](Cl)=N/[CH3:1] → C=N[C@H](F)/[CH:4]=[CH:3]/[C@@:2](Cl)(N=[CH2:1])OC (addition): broken C1–H5; formed C2–C3, H5–C4; reaction energy -1.38 eV

C=N[CH:4](F)C#[CH:3].CO/[C:2](Cl)=[N:1]/C → C=N[C:4](F)=C=[CH:3][C:2](Cl)(OC)[NH:1]C (addition): broken C4–H5; formed N1–H5, C2–C3; reaction energy -0.68 eV

C/N=C/[C@@H:1]1C=C[C@:2]1(N)NP → C/N=C/[CH:1]=C\C=[C:2](/N)NP (ring opening): broken C1–C2; reaction energy -0.91 eV

C/N=C/[C@@H:1]1C=C[C@:2]1(N)NP → C/N=C/[CH:1]=C/C=[C:2](/N)NP (ring opening): broken C1–C2; reaction energy -0.99 eV

C/N=C/[C@@H]1C=[CH:1][C@:2]1(N)[NH:3]P → C/N=C/C(C=[CH2:1])/[C:2](N)=[N:3]/P (rearrangement): broken C1–C2, N3–H4; formed C1–H4; reaction energy -0.94 eV

C/N=C/[C@@H]1C=C[C@:1]1([NH2:2])[NH:3]P → C/N=C/C1C=C/[C:1]1=[N:3]/P.[NH3:2] (loss of ammonia): broken C1–N2, N3–H4; formed N2–H4; reaction energy +0.45 eV